Isomers by computed energy, kcal/mol (gas phase, electronic energies; best shapes found)

| isomer | energy |
|---|---|
| C/C(=C/C=O)N=C=O | 0.0 |
| C/C(=C\C=O)N=C=O | 1.2 ± 0.6 |
| CC1=NC(=O)C(O)=C1 | 1.7 ± 0.6 |
| C#C/C(C)=N\C(=O)O | 23.1 ± 0.6 |
| CC1=NC(=O)/C1=C\O | 24.1 ± 0.6 |
| CC(=C=CO)N=C=O | 27.4 ± 0.6 |

---

| isomer | energy |
|---|---|
| C=C(C=S)C/C=N\N | 0.0 |
| N/N=C\CC1=CSC1 | 2.1 ± 0.6 |
| NN[C]CC1=CSC1 | 42.2 ± 0.6 |

---

| isomer | energy |
|---|---|
| CC(NO)C(=N)C=O | 0.0 |
| C[C@@H]1NO[C@H]2O[C@]21N | 7.0 ± 0.6 |
| C[C@@H]1NO[C@@]1(N)C=O | 8.6 ± 0.6 |
| CC(N[O-])C(=[NH2+])C=O | 16.0 ± 2.1 |
| C[C@@H]1NO[C@]12N[C@H]2O | 31.9 ± 0.6 |

---

| isomer | energy |
|---|---|
| NC12CCSN=C1NC2 | 0.0 |
| C=C(N)CCSNC#N | 1.2 ± 0.6 |
| C=NC1=C(N)CCSN1 | 2.5 ± 0.6 |
| N=C1NCC1(N)CC=S | 4.8 ± 0.6 |
| NC12CCSNC1=NC2 | 5.5 ± 0.6 |
| N=C1CCSN/C=N/C1 | 8.8 ± 0.6 |
| C1C[C@@]23CN[C@]2(NS1)N3 | 27.4 ± 0.6 |

---

| isomer | energy |
|---|---|
| Bc1cc[nH]c1CC | 0.0 |
| BC1=CCN=C1CC | 17.8 ± 0.6 |
| BC1=CC=NC1CC | 20.7 ± 0.6 |
| BC1=CCN/C1=C\C | 25.8 ± 0.6 |
| CCC1=C2BC2CN1 | 54.1 ± 0.6 |

---

| isomer | energy |
|---|---|
| CC(=O)SN(Br)C(C)=O | 0.0 |
| CC(=O)SO/C(C)=N/Br | 14.6 ± 0.6 |
| CC(=S)OC(C)(Br)N=O | 45.7 ± 0.6 |
| CC(=S)OC1(C)ON1Br | 56.1 ± 0.6 |